Calculated reactions (gas phase, no zero-point energy; products apart; from a machine-learned potential, ±0.8 kcal/mol)

CNC/C(=C/F)C[C:1](C)([OH:2])[F:3]>>CNC/C(=C/F)C[C:1](C)=[O:2].[FH:3]
broken C1–F3, O2–H4; formed F3–H4
activation energy 44.1 kcal/mol; energy change +11.0 kcal/mol

CNC/C(=C/F)[CH2:1][C:2](C)(F)[OH:3]>>CNC/C(=C/F)[CH3:1].C[C:2](F)=[O:3]
broken C1–C2, O3–H4; formed C1–H4
activation energy 86.6 kcal/mol; energy change +7.7 kcal/mol

CC(O)(F)C/[C:3](=C\F)[CH2:2][NH:1]C>>CC(O)(F)C/[CH:3]=C\F.C[N:1]=[CH2:2]
broken N1–H4, C2–C3; formed C3–H4
activation energy 110.8 kcal/mol; energy change +21.6 kcal/mol